Calculated reactions, lowest barriers found (electronic energies, gas phase; relative to the pair in contact; products in contact; ±0.4 kcal/mol)

Start: CC(=O)CC=O.CC(=O)[O-]

| product | barrier (kcal/mol) | reaction energy (kcal/mol) | kind |
|---|---|---|---|
| C/C([O-])=C/C=O.CC(=O)O | 5.3 | 0.0 | hydrogen transfer between molecules |
| C=C([O-])OC(O)CC(C)=O | 32.4 | 18.2 | addition |
| C=C[O-].CC(=O)OC(C)=O | 37.4 | 21.2 | substitution at carbon |

Start: CC(=O)OC=O.CC(=O)[O-]

| product | barrier (kcal/mol) | reaction energy (kcal/mol) | kind |
|---|---|---|---|
| CC(=O)OC(C)=O.O=C[O-] | 10.5 | -1.7 | substitution at carbon |
| C=C([O-])OC=O.CC(=O)O | 17.7 | 16.1 | hydrogen transfer between molecules |

Start: CC#[O+].O=CC=O

| product | barrier (kcal/mol) | reaction energy (kcal/mol) | kind |
|---|---|---|---|
| CC1=[O+]C(=O)CO1 | 27.8 | -35.7 |  |
| CC(=[OH+])[O+]=C=C[O-] | 63.2 | 55.7 | addition |
| C=O.O=CCC#[O+] | 69.2 | 6.7 |  |